NC(=O)CCC(=O)O with 8 partners: lowest calculated barriers found (gas phase, no zero-point energy; relative to separate molecules; closed-shell steps only; ±0.03 eV)

| partner | products | barrier (eV) | reaction energy (eV) |
|---|---|---|---|
| hydroxyborane | NC(=O)CCC(O)OBO | 0.52 | -1.43 |
| acetic acid | CC(=O)OC(N)(O)CCC(=O)O | 0.64 | 0.16 |
| hydroxylamine | NC(=O)CCC(O)(O)NO | 1.31 | -0.13 |
| imidazole | NC(O)(CCC(=O)O)n1ccnc1 | 1.87 | 0.11 |
| phosphine | NC(O)(P)CCC(=O)O | 2.30 | 0.31 |
| hydrogen peroxide | NC(=O)CCC(O)(O)OO | 1.56 | -0.37 |
| trimethylamine | CN(C)CC(N)(O)CCC(=O)O | 3.56 | 0.13 |
| vinyl alcohol | NC(O)(CC=O)CCC(=O)O | 1.17 | -0.23 |